Calculated reactions, lowest barriers found (gas phase, no zero-point energy; reactants and products apart; closed-shell steps only; machine-learned potential)

reaction, barrier, reaction energy (kcal/mol)
C=C/C=C\OC.N#CCCO>>COC1C=CCC(CCO)=N1,30.7 ± 0.8,-25.5 ± 0.8
C=C/C=C\OC.N#CCCO>>C=CCC(N=C=CCO)OC,45.3 ± 0.8,8.7 ± 0.8
C=C/C=C\OC.N#CCCO>>CO/C=C\CCC(C#N)CO,79.9 ± 0.8,-19.6 ± 0.8
CC(C)(O)C1=C=CO1>>C1=COC=1.CC(C)=O,77.5 ± 2.0,14.9 ± 2.0
C=C(C(F)OCC)N(C)C>>C/C(=C\F)N(C)C.CC=O,59.0 ± 0.7,12.3 ± 0.7
C=C(C(F)OCC)N(C)C>>C=C(C(=O)F)N(C)C.CC,90.4 ± 2.1,-8.3 ± 0.7